Substitution at oxygen, calculated barrier and reaction energy (gas phase, electronic energies; relative to the pair in contact; products in contact; closed-shell steps only; machine-learned potential, ±0.7 kcal/mol)

barrier, reaction energy in kcal/mol
O=C=NCC1CC1.O=[N+]=O | N#[O+].[O+]#CN([O-])CC1CC1 | 21 | 5
C#CCN=C=O.O=[N+]=O | C#CCN([O-])C#[O+].N#[O+] | 28 | 10
O=C=NCCF.O=[N+]=O | N#[O+].[O+]#CN([O-])CCF | 30 | 14
O=C=NC[N+](=O)[O-].O=[N+]=O | N#[O+].O=C=NCN([O-])[O+]=O | 46 | 38
O=C=NC[N+](=O)[O-].O=N[O-] | O=C=NCN=O.O=[N+]([O-])[O-] | 51 | 12
CN=C=O.[C-]#N | [C-]#[N+]C.[N-]=C=O | 70 | -5